Easiest reactions found, calculated (gas phase, no zero-point energy; products apart; ±0.5 kcal/mol)

O=C1SCOC1O
  C=S.O=CO.[C-]#[O+]   reaction energy 19.6 kcal/mol   barrier 48.3 kcal/mol
  O[C@]12O[C@H]1OCS2   reaction energy 27.8 kcal/mol   barrier 48.6 kcal/mol
  O=CC(=O)SCO   reaction energy 6.5 kcal/mol   barrier 50.6 kcal/mol
  O=CC(O)OC=S   reaction energy 15.5 kcal/mol   barrier 67.7 kcal/mol
  OC1=C(O)SCO1   reaction energy 23.8 kcal/mol   barrier 82.0 kcal/mol  ([1,3] hydrogen shift)